Lowest calculated barriers found (gas phase, electronic energies; products apart; closed-shell steps only)

COC1(C)CCONC1

| product | reaction energy (kcal/mol) | barrier (kcal/mol) |
|---|---|---|
| COC1(C)CC[NH+]([O-])C1 | 15.1 ± 0.6 | 64.0 ± 2.1 |

CN(/C=C/O)C[Si](C)(C)C

| product | reaction energy (kcal/mol) | barrier (kcal/mol) |
|---|---|---|
| CN(CC=O)C[Si](C)(C)C | -7.8 ± 0.7 | 62.4 ± 0.7 |
| CN(C[Si](C)(C)C)C1CO1 | 10.3 ± 0.7 | 63.5 ± 0.8 |
| C.C=[Si](C)CN(C)/C=C/O | 51.5 ± 0.7 | 94.8 ± 0.7 |

C=C1C(=S)N(S)CCCN1C

| product | reaction energy (kcal/mol) | barrier (kcal/mol) |
|---|---|---|
| C=CCN(C)C(=C)/C(S)=N/S | 18.6 ± 0.8 | 61.8 ± 0.8 |
| C=C(C1=NSS1)N(C)CCC | 5.7 ± 0.8 | 81.9 ± 0.8 |
| C=CC(=S)N(S)CCCN=C | 14.6 ± 0.8 | 88.7 ± 0.8 |

CN(C)CN(C)C(C)(N)O

| product | reaction energy (kcal/mol) | barrier (kcal/mol) |
|---|---|---|
| CC(=N)N(C)CN(C)C.O | 3.7 ± 0.7 | 36.6 ± 0.7 |
| CC(=O)N(C)CN(C)C.N | -7.9 ± 0.7 | 39.2 ± 0.7 |

OC/C(F)=C1\CN1

| product | reaction energy (kcal/mol) | barrier (kcal/mol) |
|---|---|---|
| CN=C=C(F)CO | -7.4 ± 0.5 | 57.4 ± 0.5 |

COc1ccc(/C=C/N(C)CO)cc1

| product | reaction energy (kcal/mol) | barrier (kcal/mol) |
|---|---|---|
| C/N=C\Cc1ccc(OC)cc1.C=O | 23.2 ± 1.0 | 50.7 ± 1.0 |